Calculated reactions, lowest barriers found (gas phase, electronic energies; reactants and products apart; closed-shell steps only; machine-learned potential)

CC1CNCC(=C=O)O1
1. C/C=C/NCC(=O)C=O; Ea = 57 ± 1 kcal/mol; ΔE -10 ± 1 kcal/mol
2. C/C=C\NCC(=O)C=O; Ea = 57 ± 1 kcal/mol; ΔE -8 ± 1 kcal/mol
3. C=C(C=O)OC(C)C=N; Ea = 70 ± 1 kcal/mol; ΔE -4 ± 1 kcal/mol
4. C=NCC(C)OC=C=O; Ea = 73 ± 2 kcal/mol; ΔE 19 ± 1 kcal/mol
5. C[C-]1C[NH2+]CC(=C=O)O1; Ea = 77 ± 1 kcal/mol; ΔE 73 ± 1 kcal/mol  (hydrogen shift)
6. C=NCC(=C=O)OCC; Ea = 111 ± 1 kcal/mol; ΔE 19 ± 1 kcal/mol


CC1=C2SNC2=CO1.NNSC(F)=S
1. CC12OC(C(F)(SNN)S1)C13N[S+]1[C-]23; Ea = 10 ± 1 kcal/mol; ΔE -15 ± 1 kcal/mol
2. CC1(N(N)SC(F)=S)OCC23N[S+]2[C-]13; Ea = 43 ± 1 kcal/mol; ΔE -12 ± 1 kcal/mol
3. CC1OC(N(N)SC(F)=S)C23N[S+]2[C-]13; Ea = 47 ± 1 kcal/mol; ΔE -12 ± 1 kcal/mol


CC(=O)[C@H]1[C@@H](F)OC[C@]1(F)Cl
1. CC(=O)C1=C(F)COC1F.Cl; Ea = 55 ± 1 kcal/mol; ΔE 15 ± 1 kcal/mol  (loss of hydrogen chloride)
2. C/C(O)=C1/[C@@H](F)OC[C@]1(F)Cl; Ea = 62 ± 1 kcal/mol; ΔE 5 ± 1 kcal/mol  ([1,3] hydrogen shift)
3. CC(=O)[C@@H]1C(F)=CO[C@@H]1F.Cl; Ea = 65 ± 1 kcal/mol; ΔE 21 ± 1 kcal/mol  (loss of hydrogen chloride)
4. CC(=O)[C@@H]1C(Cl)=CO[C@@H]1F.F; Ea = 69 ± 1 kcal/mol; ΔE 12 ± 1 kcal/mol  (loss of hydrogen fluoride)
5. C=C(O)[C@H]1[C@@H](F)OC[C@]1(F)Cl; Ea = 69 ± 1 kcal/mol; ΔE 10 ± 1 kcal/mol  ([1,3] hydrogen shift)
6. CC(=O)/C(=C/F)C(F)(Cl)CO; Ea = 72 ± 1 kcal/mol; ΔE 17 ± 1 kcal/mol
7. C.O=C=C1[C@@H](F)OC[C@]1(F)Cl; Ea = 92 ± 1 kcal/mol; ΔE 26 ± 1 kcal/mol  (loss of methane)